Partners for c1ccncc1: lowest computed barriers found (gas phase, electronic energies; relative to the pair in contact; products in contact; closed-shell steps only; machine-learned potential)

| partner | products | barrier (kcal/mol) | reaction energy (kcal/mol) |
|---|---|---|---|
| bromide | [Br-].[C]1CC=CC=N1 | 87.3 ± 0.6 | 83.8 ± 2.1 |
| hydroxide | O.[c-]1ccncc1 | 4.1 ± 0.5 | 2.2 ± 0.5 |
| dihydrogen phosphate | O=P([O-])(O)OC1C=CN=CC1 | 44.5 ± 0.8 | 26.5 ± 0.8 |
| nitrite | [O-]N(O)c1ccncc1 | 55.6 ± 0.7 | 20.3 ± 0.6 |
| azide ion | C1=C[C@H]2N=N[N-][C@H]2N=C1 | 42.1 ± 0.6 | 32.8 ± 0.7 |
| hydroperoxide ion | OOC1C=CC=C[N-]1 | 9.9 ± 0.6 | -1.6 ± 0.6 |